Isomers by computed energy, kcal/mol (electronic energies, gas phase; best shapes found; machine-learned potential)

| isomer | energy |
|---|---|
| CCCC(N)C(C)=S | 0.0 |
| C[C@H](CC=N)[C@@H](C)S | 1.5 ± 0.6 |
| C[C@@H]1C[C@H](N)[C@]1(C)S | 4.0 ± 0.6 |

| isomer | energy |
|---|---|
| C=CC#CC1(C)CC1 | 0.0 |
| CC1=C=C=CCCC1 | 8.1 ± 0.3 |
| C=C=C=C=C(C)CC | 8.7 ± 0.4 |
| C=C/C=C1/[C@@H]2C[C@]12C | 10.0 ± 0.3 |
| C[C@@]12C#CCC[C@@H]1C2 | 19.5 ± 0.3 |
| CC=C=C1CC12CC2 | 25.9 ± 0.3 |

| isomer | energy |
|---|---|
| CC(=N)CC(O)CC(C)C | 0.0 |
| CC(C)CC(C)(N)CC=O | 0.2 ± 0.7 |
| CC(C)[C@@H]1[C@H](O)C[C@@]1(C)N | 9.1 ± 0.7 |

| isomer | energy |
|---|---|
| CCP1CCOCC1C | 0.0 |
| CCP(CC=O)C(C)C | 0.6 ± 0.6 |
| C=C(C)P(CC)CCO | 11.9 ± 0.6 |

| isomer | energy |
|---|---|
| N/C(CO)=C(/N)C(N)F | 0.0 |
| N/C(=C\F)C(N)(N)CO | 5.3 ± 0.6 |
| N[C@H](F)[C@H](N)[C@]1(N)CO1 | 9.2 ± 0.6 |

| isomer | energy |
|---|---|
| N=C(CO)C1CCCS1 | 0.0 |
| CCSC1COCC1=N | 13.2 ± 0.6 |
| C=C(SCC)C(=N)CO | 15.1 ± 0.6 |
| [CH-]=C([SH+]CC)C(=N)CO | 90.5 ± 0.6 |